Lowest calculated barriers found (gas phase, no zero-point energy; products apart; closed-shell steps only; from a machine-learned potential)

C=CC(C)(S)CNCC
- C=CC(C)=S.CCNC: Ea = 4.17 ± 0.03 eV, ΔE +0.77 ± 0.03 eV
- CC1(S)CCCCNC1: Ea = 4.37 ± 0.03 eV, ΔE -0.75 ± 0.03 eV

C/C=C(\CCS)SCC
- CCSC1(CC)CCS1: Ea = 2.04 ± 0.09 eV, ΔE -0.09 ± 0.03 eV
- C=C.CCC(=S)CCS: Ea = 2.11 ± 0.03 eV, ΔE +1.01 ± 0.03 eV  (loss of ethylene)
- C/C=C(/S)CCS.C=C: Ea = 3.26 ± 0.03 eV, ΔE +1.17 ± 0.03 eV  (loss of ethylene)
- C/C=C(\C)SCC.C=S: Ea = 3.68 ± 0.03 eV, ΔE +1.19 ± 0.03 eV

C/C(N)=C/N=C(\C)O
- CC(=O)N/C=C(/C)N: Ea = 1.48 ± 0.02 eV, ΔE -0.41 ± 0.02 eV  ([1,3] hydrogen shift)
- CC(=N)/C=N\C(C)O: Ea = 2.04 ± 0.02 eV, ΔE +0.74 ± 0.02 eV  ([1,5] hydrogen shift)
- C[C@]1(N)C=N[C@@]1(C)O: Ea = 2.42 ± 0.02 eV, ΔE +0.95 ± 0.03 eV  (ring closure (ring of 4))
- C=C(O)/N=C/C(C)N: Ea = 3.18 ± 0.02 eV, ΔE +0.80 ± 0.02 eV  ([1,5] hydrogen shift)
- C=C=N/C=C(/C)N.O: Ea = 3.65 ± 0.02 eV, ΔE +1.51 ± 0.02 eV  (loss of water)